Calculated start, saddle point and product (electronic energies, gas phase; ±1.8 kJ/mol)

CC(C)C#C[SiH3] → CC(C)=C=C=[SiH2].[H][H] (loss of hydrogen)

Start (Å)
C -2.038 -0.593 -0.179
C -0.583 -1.026 0.003
C -0.333 -1.548 1.419
C 0.323 0.083 -0.302
C 1.067 1.015 -0.536
Si 2.186 2.396 -0.902
H -2.280 0.210 0.516
H -2.218 -0.234 -1.189
H -2.706 -1.432 0.018
H -0.367 -1.828 -0.706
H -0.989 -2.392 1.627
H -0.537 -0.765 2.148
H 0.699 -1.869 1.543
H 3.030 2.678 0.272
H 3.049 2.048 -2.043
H 1.404 3.598 -1.238

Saddle point (Å), 312 kJ/mol above the start
C -1.923 -0.428 -0.237
C -0.600 -0.287 0.468
C -0.194 -1.420 1.375
C -0.034 0.944 0.619
C 0.743 1.897 0.367
Si 1.929 1.900 -0.918
H -2.742 -0.426 0.485
H -2.084 0.385 -0.940
H -1.962 -1.374 -0.774
H 0.594 -0.381 -0.876
H -0.227 -2.364 0.833
H -0.884 -1.501 2.218
H 0.809 -1.274 1.768
H 3.358 1.860 -0.558
H 1.215 0.020 -1.299
H 1.711 2.787 -2.075

Product (Å), 240 kJ/mol from the start
C -2.090 -0.306 0.014
C -0.704 -0.271 0.585
C -0.360 -1.287 1.634
C 0.187 0.626 0.176
C 1.035 1.483 -0.209
Si 2.225 2.517 -0.849
H -2.831 -0.166 0.804
H -2.233 0.464 -0.738
H -2.287 -1.280 -0.440
H 0.854 -1.728 -1.986
H -0.493 -2.297 1.241
H -1.026 -1.186 2.493
H 0.667 -1.178 1.974
H 3.541 2.619 -0.215
H 1.360 -1.248 -2.240
H 1.862 3.576 -1.793

Changing bonds at start, saddle and product (Å; atoms numbered as listed): C2–H10 1.09, 1.80, 3.34; Si6–H15 1.47, 2.05, 4.11; H10–H15 5.34, 0.85, 0.74